[1,4] shift of a group, calculated barrier and reaction energy (gas phase, no zero-point energy; closed-shell steps only)

barrier, reaction energy in kcal/mol
NCC1=C(O)C(Cl)O[C]1 → NCc1c(O)coc1Cl: 61 ± 2, -52 ± 1
CC(C)(S)C(F)CBr → [CH2-]C(F)C(C)(C)[SH+]Br: 65 ± 2, 62 ± 2
ClCC#CP1C=CCNO1 → [O-]/[P+](C#CCCl)=C\C1CN1: 44 ± 2, -6 ± 1
C=C=C=NC(C)(Br)CC → C=C(Br)[C]/N=C(/C)CC: 27 ± 1, 4 ± 1
CC1C/C1=N\C(N)=C=O → CC1C#[N+]C(N)=C([O-])C1: 26 ± 1, -13 ± 2